Computed reactions and barriers (gas phase, no zero-point energy; products apart; closed-shell steps only)

reactant: CN(C)[CH2:3][NH:2][CH:1](C)C(S)=[S:4]
product: CN(C)[CH:3]=[NH:2].C[CH:1]=C(S)[SH:4]
bonds: broken C1-N2, C3-H5; formed S4-H5
reaction energy: 12.2 ± 0.7 kcal/mol
barrier: 46.0 ± 0.7 kcal/mol

reactant: CN(C)CN[CH:1](C)C(S)=[S:2]
product: CN(C)CN[C:1](C)=C(S)[SH:2]
bonds: broken C1-H3; formed S2-H3
reaction energy: 2.7 ± 0.7 kcal/mol
barrier: 61.6 ± 0.7 kcal/mol

reactant: CC([NH:1]CN(C)C)[C:2](=S)[SH:3]
product: CC1[N:1](CN(C)C)[C:2]1=S.[SH2:3]
bonds: broken N1-H4, C2-S3; formed N1-C2, S3-H4
reaction energy: 37.3 ± 0.7 kcal/mol
barrier: 66.8 ± 0.7 kcal/mol

reactant: CN(C)C[NH:2][CH:1](C)[C:3](=S)S
product: CN(C)C/[N:2]=[CH:1]/C.S=[CH:3]S
bonds: broken C1-C3, N2-H4; formed C3-H4
reaction energy: 23.9 ± 0.7 kcal/mol
barrier: 68.3 ± 0.8 kcal/mol

reactant: CN(C)CN[CH:1](C)[C:2](=S)[SH:3]
product: CN(C)CN[C:1](C)=[C:2]=S.[SH2:3]
bonds: broken C1-H4, C2-S3; formed S3-H4
reaction energy: 32.3 ± 0.7 kcal/mol
barrier: 71.3 ± 0.7 kcal/mol

reactant: FC1CCO[NH:1][CH2:2][O:3]1
product: FC(CCO[N:1]=[CH2:2])[OH:3]
bonds: broken N1-H4, C2-O3; formed O3-H4
reaction energy: -2.6 ± 0.6 kcal/mol
barrier: 53.2 ± 0.6 kcal/mol

reactant: C1NOC[CH2:3][CH:2]([F:1])O1
product: C1NOC[CH:3]=[CH:2]O1.[FH:1]
bonds: broken F1-C2, C3-H4; formed F1-H4
reaction energy: 18.3 ± 0.6 kcal/mol
barrier: 55.0 ± 0.6 kcal/mol

reactant: FC1C[CH2:1][O:2][NH:3]CO1
product: FC(C[CH:1]=[O:2])OC[NH2:3]
bonds: broken C1-H4, O2-N3; formed N3-H4
reaction energy: -34.5 ± 0.6 kcal/mol
barrier: 59.6 ± 2.1 kcal/mol

reactant: FC1OCN[O:3][CH2:2][CH2:1]1
product: FC(OCN[OH:3])[CH:1]=[CH2:2]
bonds: broken C1-H4, C2-O3; formed O3-H4
reaction energy: 12.1 ± 0.6 kcal/mol
barrier: 70.2 ± 0.6 kcal/mol

reactant: FC1CC[O:1][NH:2][CH2:3]O1
product: F[C@H]1CC[O:1][C@H:3]([NH2:2])O1
bonds: broken O1-N2, C3-H4; formed O1-C3, N2-H4
reaction energy: -45.8 ± 0.6 kcal/mol
barrier: 73.1 ± 0.6 kcal/mol

reactant: F[CH:1]1[CH2:2]CONC[O:3]1
product: F/[CH:1]=[CH:2]/CONC[OH:3]
bonds: broken C1-O3, C2-H4; formed O3-H4
reaction energy: 18.4 ± 0.6 kcal/mol
barrier: 76.4 ± 0.6 kcal/mol

reactant: CC(=[O:1])[C:2](C)(C(F)F)[O:3][NH2:4]
product: C/C([OH:1])=[C:2](/C)C(F)F.[O:3]=[NH:4]
bonds: broken C2-O3, N4-H5; formed O1-H5
reaction energy: 33.4 ± 0.7 kcal/mol
barrier: 48.4 ± 0.7 kcal/mol

reactant: CC(=[O:1])[C:2](C)(C(F)F)[O:3][NH2:4]
product: C/C([OH:1])=[C:2](\C)C(F)F.[O:3]=[NH:4]
bonds: broken C2-O3, N4-H5; formed O1-H5
reaction energy: 34.7 ± 0.7 kcal/mol
barrier: 48.7 ± 0.7 kcal/mol

reactant: CC(ON)(C([CH3:1])=[O:2])C(F)F
product: CC(ON)(C(=[CH2:1])[OH:2])C(F)F
bonds: broken C1-H3; formed O2-H3
reaction energy: 10.0 ± 0.7 kcal/mol
barrier: 73.0 ± 0.7 kcal/mol

reactant: CC(=O)[C:1](C)([O:2]N)[CH:3](F)[F:4]
product: CC(=O)[C@:1](C)([C@H:3](F)[O:2]N)[F:4]
bonds: broken C1-O2, C3-F4; formed C1-F4, O2-C3
reaction energy: -1.8 ± 0.7 kcal/mol
barrier: 77.4 ± 0.7 kcal/mol

reactant: CC1/C(=[N:4]/O)[O:3][O:2][S:1]1
product: CC1C(=[O:3])[N:4](O)[S:1]1=[O:2]
bonds: broken O2-O3; formed S1-N4
reaction energy: -58.7 ± 0.6 kcal/mol
barrier: 0.9 ± 0.6 kcal/mol

reactant: CO[C@@]1(N)C[C@@:3](F)([CH3:4])[C:2]1=C=[CH2:1]
product: COC(N)(C[C:3](F)=[CH2:4])[C:2]#C[CH3:1]
bonds: broken C2-C3, C4-H5; formed C1-H5
reaction energy: 0.7 ± 0.8 kcal/mol
barrier: 53.5 ± 0.8 kcal/mol

reactant: C=C=C1[C@](C)(F)C[C@@:1]1([NH2:2])[O:3]C
product: C=C=C1C(C)(F)C[C:1]1=[NH:2].C[OH:3]
bonds: broken C1-O3, N2-H4; formed O3-H4
reaction energy: 15.5 ± 0.8 kcal/mol
barrier: 54.4 ± 0.8 kcal/mol

reactant: C=C=C1[C@@](N)(OC)C[C@:1]1([CH3:2])[F:3]
product: C=C=C1C(N)(OC)C[C:1]1=[CH2:2].[FH:3]
bonds: broken C1-F3, C2-H4; formed F3-H4
reaction energy: 17.6 ± 0.8 kcal/mol
barrier: 55.0 ± 0.8 kcal/mol

reactant: C=C=[C:1]1[C@@](C)(F)C[C@@:2]1(OC)[NH2:3]
product: C=C=[CH:1]C(C)(F)C[C:2](OC)=[NH:3]
bonds: broken C1-C2, N3-H4; formed C1-H4
reaction energy: -15.6 ± 0.8 kcal/mol
barrier: 56.7 ± 0.8 kcal/mol

reactant: C=C=C1[C@@](C)(F)[CH2:1][C@@:2]1(OC)[NH2:3]
product: C=C=C1C(C)(F)[CH:1]=[C:2]1OC.[NH3:3]
bonds: broken C1-H4, C2-N3; formed N3-H4
reaction energy: 18.7 ± 0.8 kcal/mol
barrier: 71.3 ± 0.8 kcal/mol

reactant: OC[C@@H]1[C@H]([CH:2]=[O:1])[PH:3]1
product: OC[C@@H]1[C@@H]2[C@H:2]([OH:1])[P:3]12
bonds: broken P3-H4; formed O1-H4, C2-P3
reaction energy: 16.4 ± 0.5 kcal/mol
barrier: 40.8 ± 0.5 kcal/mol

reactant: O=C[C@@H:1]1P[C@@H:2]1CO
product: O=C[CH:1]=[PH]=[CH:2]CO
bonds: broken C1-C2
reaction energy: 30.3 ± 0.5 kcal/mol
barrier: 57.3 ± 2.1 kcal/mol

reactant: O=C[C@@H]1P[C@@H:1]1[CH2:2][OH:3]
product: O=CC1P[CH2:1]1.[CH2:2]=[O:3]
bonds: broken C1-C2, O3-H4; formed C1-H4
reaction energy: 19.8 ± 0.5 kcal/mol
barrier: 84.7 ± 0.5 kcal/mol

reactant: CC(C)CC(=C=[CH:1]C)[CH2:2][Cl:3]
product: CC(C)CC(C#[C:1]C)=[CH2:2].[ClH:3]
bonds: broken C1-H4, C2-Cl3; formed Cl3-H4
reaction energy: 14.2 ± 0.7 kcal/mol
barrier: 47.7 ± 0.7 kcal/mol

reactant: CC=[C:1]=C(CCl)[CH2:2][CH:3](C)[CH3:4]
product: C/C=[CH:1]\C(CCl)=[CH2:2].C[CH:3]=[CH2:4]
bonds: broken C2-C3, C4-H5; formed C1-H5
reaction energy: 15.3 ± 0.7 kcal/mol
barrier: 53.0 ± 0.7 kcal/mol

reactant: C[CH:1]=C=[C:2](CCl)[CH2:3][CH:4](C)C
product: C[C:4](C)=[CH2:3].C[CH2:1]C#[C:2]CCl
bonds: broken C2-C3, C4-H5; formed C1-H5
reaction energy: 25.6 ± 0.7 kcal/mol
barrier: 58.0 ± 0.7 kcal/mol

reactant: CC(C)C[C:2](=C=[CH:1]C)[CH2:3]Cl
product: CC(C)C[C:2]#C[CH:1](C)[CH2:3]Cl
bonds: broken C2-C3; formed C1-C3
reaction energy: -0.8 ± 0.7 kcal/mol
barrier: 76.5 ± 2.1 kcal/mol

reactant: C[CH:1]=[C:2]=C(CCl)C[CH:3](C)C
product: C[CH:1]1[CH:2]=C(CCl)C[C:3]1(C)C
bonds: broken C3-H4; formed C1-C3, C2-H4
reaction energy: -28.8 ± 0.7 kcal/mol
barrier: 101.8 ± 0.7 kcal/mol

reactant: CC(CNO)[CH2:1][CH2:2][Cl:3]
product: CC(CNO)[CH:1]=[CH2:2].[ClH:3]
bonds: broken C1-H4, C2-Cl3; formed Cl3-H4
reaction energy: 18.6 ± 0.6 kcal/mol
barrier: 60.3 ± 0.6 kcal/mol

reactant: CC(CCCl)[CH2:1][NH:2][OH:3]
product: CC(CCCl)[CH:1]=[NH:2].[OH2:3]
bonds: broken C1-H4, N2-O3; formed O3-H4
reaction energy: -26.5 ± 0.6 kcal/mol
barrier: 61.6 ± 0.6 kcal/mol

reactant: C[CH:1](CCCl)[CH2:2][NH:3][OH:4]
product: C[CH:1](CCCl)[NH:3][CH2:2][OH:4]
bonds: broken C1-C2, N3-O4; formed C1-N3, C2-O4
reaction energy: -30.8 ± 0.6 kcal/mol
barrier: 85.2 ± 0.6 kcal/mol